Isomers, calculated energies in kcal/mol (electronic energies, gas phase; best shapes found; machine-learned potential, ±0.6 kcal/mol)

C[C@@H]1[C@@H]2NC=N[C@]2(C)CN1C  0.0
CN1CCN2C=NC(C)(C1)C2  12.6
C=CN(C)CC1(C)CNC=N1  14.4
C=CN(C)C/C(C)=N/C=N\C  33.4

CC(N)(CS)C(=O)C=S  0.0
CO/C(C=S)=C(/N)CS  4.9
COC(=C\S)/C(N)=C/S  10.4
CO/C(=C/S)C(=N)CS  11.8
CO/C(=C/S)C1(N)CS1  14.9
CO[C@@H](C=S)[C@@]1(N)CS1  19.1